Loss of hydrogen: 7 computed examples (gas phase, electronic energies; products apart; closed-shell steps only)

(barrier, reaction energy; kJ/mol)
- CC1=C(O)SCS1 → C=C1SCSC1=O.[H][H]: 247 ± 2, 74 ± 2
- O=C(CO)OCCl → O=CC(=O)OCCl.[H][H]: 431 ± 2, 141 ± 2
- CC[SiH2]NC(C)CN → CC[Si@@H]1NC[C@H](C)N1.[H][H]: 188 ± 2, -9 ± 2
- O/C(P)=C\C([SiH3])NCCl → PC1=CC(NCCl)[SiH2]O1.[H][H]: 208 ± 3, -41 ± 3
- C[C@@](O)(CO)[C@H](N)F → CC(O)(CO)C(=N)F.[H][H]: 362 ± 2, 132 ± 2
- CC1=C(N)C(S)CC=C1 → CC1=CC=CC([S-])C1=[NH2+].[H][H]: 241 ± 3, 183 ± 3
- C#CNC=O → C#CN=C=O.[H][H]: 347 ± 4, 103 ± 2